Loss of isocyanic acid: 12 computed examples (gas phase, no zero-point energy; closed-shell steps only; ±0.6 kcal/mol)

(barrier; kcal/mol)
NC(F)N=C=O | N=C=O.N=CF | 47.8
COCC#CC(N)=O | C#CCOC.N=C=O | 72.5
N#CCC#CCC(N)=O | C=C=CCC#N.N=C=O | 60.5
CC(C)CC#CC(N)=O | C#CCC(C)C.N=C=O | 71.5
NC(=O)CC#CCl | C=C=CCl.N=C=O | 58.8
NC(=O)CC#CC1CO1 | CC#CC1CO1.N=C=O | 86.8
CC(C)NC(=O)OC#N | CC(C)N=C=O.N=C=O | 23.4
NC(=O)CC#CCl | CC#CCl.N=C=O | 86.3
C[Si](C)(C)C#CCC(N)=O | CC#C[Si](C)(C)C.N=C=O | 86.5
CC#CC(N)=O | C#CC.N=C=O | 72.3
N#CCC#CCC(N)=O | CC#CCC#N.N=C=O | 86.3
CC(C)NC(F)(F)N=C=O | CC(C)N=C(F)F.N=C=O | 52.2